Calculated reaction energies (electronic energies, gas phase; machine-learned potential, ±0.4 kcal/mol)

From CC(=O)C([O-])c1ccco1

| product | reaction energy (kcal/mol) | kind |
|---|---|---|
| C=C([O-])C(O)c1ccco1 | -5.9 | [1,4] hydrogen shift |
| CC(=O)O[CH-]c1ccco1 | 9.7 | [1,2] shift of a group |
| CC(=O)C(O)c1[c-]cco1 | 17.2 | [1,4] hydrogen shift |
| C/C([O-])=C(\O)c1ccco1 | -6.0 | [1,2] hydrogen shift |
| CC(=O)[C@@H]1O[C@@H]2[CH-]C=C1O2 | 47.5 | ring closure (ring of 5) |